Isomers by computed energy, kcal/mol (gas phase, no zero-point energy; best shapes found; ±0.6 kcal/mol)

| isomer | energy |
|---|---|
| CC=C=CC(=O)SC | 0.0 |
| CCC#CC(=O)SC | 4.1 |
| CC=C=C=C(O)SC | 27.7 |
| C=[S+][C-](O)C#CCC | 54.0 |

---

| isomer | energy |
|---|---|
| OC(=C=S)C(F)(F)Cl | 0.0 |
| OSC#CC(F)(F)Cl | 21.4 |
| O=S1C=C1C(F)(F)Cl | 23.8 |
| OSC(Cl)=C=C(F)F | 23.8 |
| OS[C]C(Cl)=C(F)F | 27.5 |